Calculated relative energies of isomers, kcal/mol (gas phase, no zero-point energy; best shapes found; ±0.7 kcal/mol)

ONC1=C(O)CCNC1  0.0
C=C(NO)C(O)CC=N  15.7
C=NCC(NO)C(=C)O  18.9
CCNCC(=C=O)NO  19.8

CC1(O)CO/C(=C\C#N)N1  0.0
CC(=O)COC(=N)CC#N  2.9
CC(=O)COC1=NC(=N)C1  23.5
CC1(O)COC(=N)C=C=N1  39.9